[4+2] cycloaddition, calculated barrier and reaction energy (electronic energies, gas phase; relative to separate molecules; from a machine-learned potential)

(barrier, reaction energy; kcal/mol)
C=P.CC(=O)Oc1ccccc1 | CC(=O)OC1=C[C@@H]2C=C[C@H]1PC2 | 18.7 ± 0.9 | -7.2 ± 0.9
C1=CCC=C1.C=CCC=O | C=CC[C@@H]1O[C@@H]2C=C[C@H]1C2 | 20.4 ± 0.4 | -10.3 ± 0.4
C1=CCC=C1.O=CCCCl | ClCC[C@@H]1O[C@H]2C=C[C@@H]1C2 | 23.4 ± 0.7 | -10.7 ± 0.7
CC=O.c1ccoc1 | C[C@@H]1O[C@H]2C=C[C@@H]1O2 | 26.7 ± 0.3 | 3.0 ± 0.3
C=CC(=C)OC.CC#CCC=O | COC1=CCC(C)=C(CC=O)C1 | 28.8 ± 0.5 | -57.1 ± 0.5
CCC=O.c1cc[nH]c1 | CC[C@@H]1O[C@H]2C=C[C@@H]1N2 | 29.9 ± 0.6 | 12.5 ± 0.6
O=CCC1CO1.c1c[nH]cn1 | C1=N[C@@H]2N[C@H]1O[C@@H]2C[C@@H]1CO1 | 31.4 ± 0.8 | 11.0 ± 0.8
C=CC=C.COCC(C)=O | COCC1(C)CC=CCO1 | 31.5 ± 0.4 | -21.9 ± 0.4
CC(=O)c1ccc(F)cc1.c1c[nH]cn1 | CC(=O)C1=C[C@@H]2C(F)=C[C@H]1[C@H]1NC=N[C@H]12 | 44.4 ± 1.1 | 20.2 ± 1.1
CC=O.Oc1ccccc1 | C[C@@H]1O[C@@H]2C=C[C@H]1C=C2O | 44.4 ± 0.4 | 23.2 ± 0.4